Calculated reaction energies (gas phase, electronic energies; products apart; closed-shell steps only; ±0.7 kcal/mol)

C/N=C\OC(C)(F)CF
* CC(O)(F)CF.[C-]#[N+]C, ΔE = 15.2 kcal/mol

COCC(F)(CN)OC(N)=O
* COC/C(F)=C\N.NC(=O)O, ΔE = 17.7 kcal/mol
* COCC(F)(CN)OC(=N)O, ΔE = 21.4 kcal/mol  ([1,3] hydrogen shift)
* COCC(O)(F)CN.N=C=O, ΔE = 13.1 kcal/mol  (loss of isocyanic acid)
* COC/C(F)=C/N.NC(=O)O, ΔE = 15.1 kcal/mol
* COCC1(F)CNC(=O)O1.N, ΔE = 1.5 kcal/mol  (loss of ammonia)
* CO/C=C(\F)CN.NC(=O)O, ΔE = 19.1 kcal/mol
* C=N.COCC(F)OC(N)=O, ΔE = 23.9 kcal/mol

CCCC(=N)C#CN
* C=CC.N=C=C=CN, ΔE = 27.1 kcal/mol  (loss of propene)
* C=C.C=C(N)C#CN, ΔE = 30.9 kcal/mol  (loss of ethylene)
* N=C1CCCC1[C]N, ΔE = -0.1 kcal/mol
* CCCC(N)=C=C=N, ΔE = -0.8 kcal/mol  ([1,5] hydrogen shift)
* CCCC(=N)C=C=N, ΔE = -13.0 kcal/mol
* C#CN.CCCC#N, ΔE = 9.7 kcal/mol